Loss of formaldehyde, calculated reaction energy and barrier (gas phase, electronic energies; products apart; closed-shell steps only; machine-learned potential)

(reaction energy, barrier; eV)
CC/C=N/CC(=O)OC → C=O.CC/C=N/C[C]O: 3.57 ± 0.03, 4.67 ± 0.03
C[C@@H]1C[C@@H](CO)CCS1 → C=O.CC1CCCCS1: 0.79 ± 0.03, 4.03 ± 0.03
Cc1ccc(C/N=C\CCO)cc1 → C/C=N\Cc1ccc(C)cc1.C=O: 0.83 ± 0.04, 4.06 ± 0.04
O/C=N/CCO → C=NCO.C=O: 1.53 ± 0.02, 2.73 ± 0.02
COC/C=N/CC(C)=O → C=CNCC(C)=O.C=O: 0.37 ± 0.03, 2.43 ± 0.03
N#CC/C=N/CCCO → C=O.CC/N=C/CC#N: 0.87 ± 0.03, 4.19 ± 0.03
C/N=C/CCO → C=CNC.C=O: 1.11 ± 0.02, 1.57 ± 0.02
C#CN(C)C(CO)CO → C#CN(C)CCO.C=O: 0.93 ± 0.03, 4.42 ± 0.03
C=C(OC)C(=O)NCC → C=C=C(O)NCC.C=O: 2.53 ± 0.03, 4.01 ± 0.03
COP(=O)(CCCCC#N)OC → C=O.CO[PH](=O)CCCCC#N: 2.02 ± 0.04, 4.27 ± 0.04
OCCC/N=C/[SiH3] → C=O.CC/N=C/[SiH3]: 1.00 ± 0.02, 4.18 ± 0.02